Easiest reactions found, calculated (gas phase, electronic energies; reactants and products apart; closed-shell steps only)

From C[C@@]12CC[C@@H]1O2

| product | barrier (kcal/mol) | reaction energy (kcal/mol) | kind |
|---|---|---|---|
| CC1(C=O)CC1 | 46.9 ± 0.3 | -22.3 ± 0.2 |  |
| CC(=O)C1CC1 | 48.6 ± 0.2 | -26.6 ± 0.2 |  |
| CC1CC[C]O1 | 61.3 ± 0.2 | +11.5 ± 0.2 |  |
| C=C1CCC1O | 61.4 ± 0.2 | -9.6 ± 0.2 |  |
| CC1=CCC1O | 64.5 ± 0.3 | -9.4 ± 0.2 |  |
| CC1(O)C=CC1 | 66.5 ± 0.3 | -9.0 ± 0.2 |  |
| C=CCC(C)=O | 74.8 ± 0.3 | -28.6 ± 0.2 |  |


From C=C=C=CC.CCC(Cl)C=S

| product | barrier (kcal/mol) | reaction energy (kcal/mol) | kind |
|---|---|---|---|
| CC[C@@H](Cl)[C@H]1CC#C[C@@H](C)S1 | 13.1 ± 0.8 | -17.6 ± 0.9 | [4+2] cycloaddition |
| CC[C@@H](Cl)[C@@H]1SCC#C[C@@H]1C | 19.5 ± 0.8 | -16.6 ± 0.8 | [4+2] cycloaddition |
| CC[C@@H](Cl)[C@H]1SCC#C[C@H]1C | 19.6 ± 0.8 | -12.9 ± 0.8 | [4+2] cycloaddition |


From N#C/C(=N/OO)C(=O)Cl

| product | barrier (kcal/mol) | reaction energy (kcal/mol) | kind |
|---|---|---|---|
| Cl.N#Cc1nooc1=O | 23.8 ± 0.6 | -18.0 ± 0.6 | loss of hydrogen chloride |


From C[C@H](C[C@@H](C)P)NN

| product | barrier (kcal/mol) | reaction energy (kcal/mol) | kind |
|---|---|---|---|
| CC(=N)CC(C)P.N | 74.7 ± 0.6 | -16.8 ± 0.6 | loss of ammonia |


From CC/C=N/SCC

| product | barrier (kcal/mol) | reaction energy (kcal/mol) | kind |
|---|---|---|---|
| C=C.CCCN=S | 59.9 ± 0.5 | +46.0 ± 2.1 | loss of ethylene |
| CC=S.CCC=N | 61.3 ± 0.5 | +16.1 ± 0.5 |  |


From C=CC(O)/C(=C/C)C(O)O

| product | barrier (kcal/mol) | reaction energy (kcal/mol) | kind |
|---|---|---|---|
| C=CC(O)/C(C=O)=C/C.O | 45.4 ± 0.4 | +7.8 ± 0.4 | loss of water |
| C[C@@H]1CC[C@H](O)C1=C(O)O | 67.2 ± 2.0 | -23.9 ± 0.4 |  |
| C/C=C1/[C@H](O)CCO[C@@H]1O | 69.1 ± 0.4 | -12.3 ± 0.4 |  |
| C/C=C\O.CC#CC(O)O | 73.1 ± 0.4 | +34.6 ± 0.4 |  |
| C=CC(O)/C=C/C.O=CO | 80.7 ± 0.4 | +2.6 ± 0.4 | loss of formic acid |
| C/C=C\C(O)O.C=CC=O | 86.5 ± 0.4 | +14.4 ± 0.4 |  |


From CC(C)(O)OC=S

| product | barrier (kcal/mol) | reaction energy (kcal/mol) | kind |
|---|---|---|---|
| CC(C)=O.O=CS | 16.7 ± 0.5 | +7.8 ± 0.5 | loss of acetone |
| CC(C)(O)SC=O | 39.0 ± 0.5 | -6.0 ± 0.5 | [1,3] shift of a group |
| CC1(C)OC(S)O1 | 54.6 ± 0.5 | +16.0 ± 0.5 |  |


From CC[C@@H](C)[C@H](F)[C@](C)(N)Cl

| product | barrier (kcal/mol) | reaction energy (kcal/mol) | kind |
|---|---|---|---|
| CC[C@@H](C)[C@H](F)C(C)=N.Cl | 22.5 ± 0.7 | +13.2 ± 0.7 | loss of hydrogen chloride |
| C.CC[C@@H](C)[C@H](F)C(=N)Cl | 88.1 ± 2.1 | +17.4 ± 0.7 | loss of methane |


From CCC1[BH-]2[NH2+]C2OC1C=O

| product | barrier (kcal/mol) | reaction energy (kcal/mol) | kind |
|---|---|---|---|
| CC[C@@H]1B(N)CO[C@H]1C=O | 18.2 ± 0.7 | -33.4 ± 0.7 |  |
| CCC1[BH-]2NC2[OH+]C1C=O | 48.7 ± 0.7 | +44.3 ± 0.7 | hydrogen shift |
| C/C=C/[BH-]1[NH2+]C1O/C=C/O | 65.2 ± 0.7 | +29.9 ± 0.7 |  |
| CC[C@@H]1[BH2-][NH+]=CO[C@H]1C=O | 74.1 ± 0.7 | -8.7 ± 0.7 |  |
| CCC[BH-]1[NH2+]C1OC=C=O | 80.5 ± 0.7 | +32.2 ± 0.7 |  |
| CC[C@@H](B1CN1)[C@H](O)C=O | 93.7 ± 0.7 | +6.0 ± 0.7 |  |


From CC(=S)[C@@H]1[C@H](C)[C@@]1(C)N

| product | barrier (kcal/mol) | reaction energy (kcal/mol) | kind |
|---|---|---|---|
| CC1=C[C@H](C)[C@@](C)(N)S1 | 14.6 ± 0.6 | -27.8 ± 0.7 | [1,3] shift of a group |
| C/C(S)=C1\[C@H](C)[C@@]1(C)N | 55.9 ± 0.6 | +11.0 ± 0.7 |  |
| C=C(S)[C@@H]1[C@H](C)[C@@]1(C)N | 59.3 ± 0.7 | +4.0 ± 0.7 | [1,3] hydrogen shift |


From CC(C)C(C#CF)CON

| product | barrier (kcal/mol) | reaction energy (kcal/mol) | kind |
|---|---|---|---|
| CC(C)C1CON/C1=C/F | 46.5 ± 2.1 | -40.8 ± 0.7 |  |


From CC/N=C(CO)/C(C)=N/C

| product | barrier (kcal/mol) | reaction energy (kcal/mol) | kind |
|---|---|---|---|
| C.C=NC(=C/O)/C(C)=N/C | 72.8 ± 0.7 | +11.7 ± 0.7 | loss of methane |
| C.CC/N=C1\CO\C1=N/C | 94.7 ± 0.7 | +23.9 ± 0.7 | loss of methane |
| CC/N=C1\CON(C)C1C | 103.0 ± 0.7 | +28.1 ± 0.7 |  |